Loss of ethane, calculated barrier and reaction energy (electronic energies, gas phase; products apart; closed-shell steps only; ±0.6 kcal/mol)

barrier, reaction energy in kcal/mol
CC[C@@]1(S)CCC[C@@]1(C)CN>>CC.CC1(CN)CCCC1=S  79  13
CCC(C)/C(CS)=N\C>>C=N/C(=C/C)CS.CC  77  22
CCC1(C)OCC=C1C>>CC.Cc1ccoc1C  71  5
CCC1(N)CCC1(C)C>>CC.CC1(C)CCC1=N  103  16
CCC(N)(/C(C)=C/O)C(C)C>>C/C(=C\O)C(=N)C(C)C.CC  95  13
CCCNC(O)CO>>C=NC(O)CO.CC  105  21